Computed reactant, transition state and product (electronic energies, gas phase; from a machine-learned potential, ±3 kJ/mol)

C1=NCC=NN=1 → C#N.C=NC#N (retro-[4+2] cycloaddition)

Start (Å)
C 1.5 0.2 0.3
N 0.8 -0.6 1.1
C -0.6 -0.2 0.7
C -0.6 -0.1 -0.8
N 0.4 0.3 -1.6
N 1.6 0.8 -0.8
H -1.2 -0.9 1.1
H -0.8 0.8 1.2
H -1.5 -0.3 -1.3

Saddle point (Å), 29 kJ/mol above the start
C 1.5 0.3 0.3
N 0.8 -0.6 1.0
C -0.5 -0.2 0.7
C -0.7 -0.1 -0.9
N 0.2 0.2 -1.7
N 1.9 1.0 -0.5
H -1.2 -0.9 1.1
H -0.8 0.8 1.0
H -1.6 -0.4 -1.2

Product (Å), -171 kJ/mol from the start
C 2.5 0.6 1.3
N 1.4 -0.1 1.5
C 0.3 0.2 0.9
C -2.7 -0.9 -2.1
N -2.0 -0.4 -1.2
N 3.5 1.2 1.1
H -0.6 -0.3 1.0
H 0.3 1.1 0.2
H -3.3 -1.3 -2.8

Bond lengths, start to saddle to product (Å; atoms in order): C3-C4 1.54, 1.62, 4.34; N5-N6 1.55, 2.21, 6.23


[NH2+]=C1C=CC2(C=C1)[C@H]1CCC[C@H]12 → N=C1C=C[C@]2([CH+]C1)[C@H]1CCC[C@H]12 ([1,3] hydrogen shift)

Start (Å)
C 0.1 2.5 0.5
C 0.8 2.0 1.8
C 1.9 1.0 1.4
C 1.6 0.7 -0.1
C 0.5 1.6 -0.6
C 0.2 0.0 -0.4
C -0.7 -0.4 0.6
C -1.5 -1.5 0.4
C -1.5 -2.2 -0.8
N -2.2 -3.3 -1.0
C -0.6 -1.8 -1.9
C 0.2 -0.7 -1.6
H -1.0 2.5 0.6
H 0.4 3.5 0.3
H 1.2 2.9 2.3
H 0.1 1.6 2.5
H 2.9 1.5 1.4
H 1.9 0.1 2.0
H 2.4 0.3 -0.7
H 0.5 1.9 -1.6
H -0.7 0.1 1.6
H -2.1 -1.9 1.2
H -2.8 -3.6 -0.2
H -2.2 -3.8 -1.8
H -0.6 -2.3 -2.8
H 0.8 -0.4 -2.4

Saddle point (Å), 360 kJ/mol above the start
C -0.2 2.4 0.4
C 0.5 2.1 1.8
C 1.7 1.1 1.4
C 1.5 0.7 -0.0
C 0.4 1.5 -0.6
C 0.2 -0.1 -0.4
C -0.5 -0.7 0.7
C -1.2 -1.8 0.4
C -1.3 -2.3 -0.9
N -2.5 -2.8 -1.1
C -0.3 -2.0 -1.9
C 0.4 -0.9 -1.6
H -1.2 2.4 0.5
H 0.1 3.4 0.1
H 0.8 3.0 2.3
H -0.2 1.6 2.4
H 2.7 1.7 1.5
H 1.8 0.3 2.1
H 2.4 0.4 -0.6
H 0.4 1.7 -1.6
H -0.5 -0.2 1.6
H -1.2 -2.6 1.2
H -2.6 -2.1 0.3
H -2.9 -3.2 -1.9
H -0.2 -2.6 -2.8
H 1.1 -0.5 -2.4

Product (Å), 210 kJ/mol from the start
C -0.1 2.4 0.5
C 0.6 2.1 1.8
C 1.7 1.1 1.5
C 1.5 0.7 0.0
C 0.5 1.5 -0.6
C 0.2 -0.2 -0.4
C -0.6 -0.6 0.6
C -1.4 -1.8 0.4
C -1.5 -2.4 -1.0
N -2.5 -3.1 -1.2
C -0.5 -2.0 -1.9
C 0.3 -0.9 -1.6
H -1.2 2.4 0.5
H 0.2 3.4 0.1
H 0.9 3.0 2.3
H -0.1 1.6 2.5
H 2.7 1.7 1.5
H 1.8 0.3 2.1
H 2.4 0.3 -0.6
H 0.4 1.7 -1.6
H -0.7 -0.0 1.5
H -0.9 -2.6 1.1
H -2.4 -1.7 0.9
H -2.5 -3.5 -2.2
H -0.4 -2.5 -2.9
H 1.1 -0.6 -2.4

Bond lengths, start to saddle to product (Å; atoms in order): N10-H23 1.01, 1.48, 2.54; C8-H23 2.59, 1.36, 1.09